Calculated relative energies of isomers, kcal/mol (gas phase, no zero-point energy; best shapes found; machine-learned potential, ±0.7 kcal/mol)

C=NCC(=O)C(C)(C)CC < C=NC/C(OC)=C(/C)CC < C=C/C(C)=C(\CNC)OC
0.0, 22.8, 25.7